Computed barriers for different R in [R]CC(=O)NC ([1,3] hydrogen shift) (gas phase, electronic energies; closed-shell steps only; lowest routes found; from a machine-learned potential, ±2 kJ/mol)

R = tert-butyl: CNC(=O)CC(C)(C)C → C[NH2+]/C([O-])=C/C(C)(C)C

R,barrier / kJ/mol,reaction energy / kJ/mol
isopropyl,312,184
difluoromethyl,309,167
fluoromethyl,314,172
dimethylamino,322,199
amino,318,191
trifluoromethyl,304,170
tert-butyl,308,181
methyl,311,182